Calculated reaction path (electronic energies, gas phase; machine-learned potential, ±0.7 kcal/mol)

COC(O)(CO)/C(Cl)=N/N → CO.N/N=C(\Cl)C(=O)CO (loss of methanol)

Reactant (Å):
C -0.526 1.864 1.277
O -0.241 1.539 -0.080
C -0.481 0.200 -0.421
O -1.798 -0.182 -0.165
C -0.206 0.125 -1.924
O 1.060 0.606 -2.287
C 0.405 -0.747 0.380
Cl 2.051 -0.217 0.634
N -0.014 -1.869 0.784
N 0.809 -2.677 1.509
H -0.241 2.903 1.405
H 0.053 1.241 1.960
H -1.586 1.740 1.488
H -2.356 0.322 -0.764
H -0.272 -0.914 -2.238
H -1.006 0.693 -2.414
H 1.181 1.444 -1.830
H 0.503 -3.631 1.427
H 1.796 -2.553 1.313

Transition state (Å), 44.9 kcal/mol above it:
C -0.397 1.684 1.255
O -0.659 1.496 -0.137
C -0.524 -0.118 -0.779
O -1.824 -0.246 -0.792
C 0.130 0.183 -2.122
O 1.290 0.974 -2.075
C 0.230 -0.954 0.212
Cl 1.972 -0.845 0.250
N -0.408 -1.738 0.983
N 0.261 -2.467 1.897
H -0.819 2.643 1.545
H 0.678 1.695 1.418
H -0.854 0.888 1.843
H -1.697 0.948 -0.359
H 0.402 -0.770 -2.579
H -0.658 0.640 -2.724
H 1.038 1.793 -1.640
H -0.271 -3.276 2.168
H 1.238 -2.644 1.694

Product (Å), at +3.4 kcal/mol:
C -0.847 2.084 1.194
O -0.881 2.228 -0.224
C -0.415 -0.695 -1.035
O -1.612 -0.552 -0.905
C 0.367 0.001 -2.132
O 1.248 0.935 -1.547
C 0.360 -1.483 -0.025
Cl 1.941 -2.064 -0.472
N -0.145 -1.705 1.123
N 0.571 -2.350 2.056
H -1.706 2.570 1.655
H 0.060 2.570 1.540
H -0.827 1.033 1.485
H -1.587 1.666 -0.555
H 0.971 -0.711 -2.691
H -0.354 0.467 -2.803
H 0.686 1.582 -1.092
H -0.017 -2.745 2.766
H 1.318 -2.946 1.717

Bond lengths, start to saddle to product (Å; atoms in order): O2–C3 1.40, 1.74, 3.07; O4–H14 0.96, 1.28, 2.25; O2–H14 2.53, 1.20, 0.96


C=CC1=NC=CC1 → C=CC1C=CC=N1 ([1,5] hydrogen shift)

Reactant (Å):
C 1.520 -1.259 1.747
C 1.320 -0.194 0.963
C 0.132 -0.016 0.133
N -0.836 -0.873 0.064
C -1.787 -0.337 -0.839
C -1.420 0.855 -1.339
C -0.096 1.190 -0.737
H 0.785 -2.050 1.792
H 2.413 -1.348 2.346
H 2.058 0.597 0.923
H -2.684 -0.898 -1.044
H -1.965 1.462 -2.042
H -0.112 2.108 -0.144
H 0.700 1.301 -1.478

Transition state (Å), 28.4 kcal/mol above it:
C 1.534 -1.228 1.650
C 1.341 -0.136 0.911
C 0.108 0.106 0.154
N -0.998 -0.681 0.231
C -1.812 -0.279 -0.755
C -1.305 0.782 -1.508
C -0.049 1.062 -0.959
H 0.763 -1.980 1.726
H 2.461 -1.377 2.182
H 2.114 0.618 0.826
H -2.779 -0.743 -0.874
H -1.790 1.311 -2.308
H -0.261 1.320 0.347
H 0.706 1.763 -1.280

Product (Å), at +4.4 kcal/mol:
C 1.442 -1.327 1.174
C 1.277 -0.047 0.850
C -0.046 0.587 0.521
N -1.159 -0.357 0.573
C -1.744 -0.292 -0.571
C -1.120 0.647 -1.510
C -0.082 1.190 -0.857
H 0.598 -1.997 1.239
H 2.426 -1.717 1.387
H 2.132 0.617 0.801
H -2.614 -0.898 -0.786
H -1.444 0.842 -2.519
H -0.253 1.367 1.264
H 0.620 1.921 -1.223

Changing bonds at start, saddle and product (Å; atoms numbered as listed): C7–H13 1.09, 1.35, 2.13; C3–H13 2.16, 1.28, 1.10


C/C=N/C1C(O)=CN(N)N1C → C/C=N/C(NC)/C(O)=C\N=N

Reactant (Å):
C -1.902 0.757 -2.732
C -1.227 0.307 -1.480
N -0.948 1.124 -0.552
C -0.257 0.637 0.639
C 1.026 1.386 0.790
O 1.051 2.735 0.718
C 2.018 0.546 1.064
N 1.561 -0.798 1.153
N 2.367 -1.617 0.322
N 0.171 -0.757 0.678
C -0.650 -1.574 1.554
H -2.840 0.219 -2.873
H -1.273 0.536 -3.595
H -2.099 1.824 -2.692
H -0.962 -0.749 -1.389
H -0.931 0.861 1.477
H 0.282 2.992 0.196
H 3.063 0.739 1.229
H 2.100 -1.458 -0.649
H 2.155 -2.578 0.549
H -0.271 -2.594 1.556
H -0.657 -1.200 2.583
H -1.669 -1.586 1.168

Transition state (Å), 52.7 kcal/mol above it:
C -1.738 0.752 -2.797
C -1.119 0.295 -1.521
N -0.882 1.104 -0.572
C -0.249 0.653 0.645
C 1.040 1.390 0.854
O 1.060 2.743 0.769
C 2.035 0.572 1.181
N 1.672 -0.804 1.300
N 2.253 -1.550 0.227
N 0.212 -0.747 0.731
C -0.660 -1.671 1.446
H -2.672 0.218 -2.973
H -1.075 0.523 -3.631
H -1.930 1.820 -2.765
H -0.871 -0.767 -1.451
H -0.956 0.843 1.459
H 0.371 2.995 0.143
H 3.067 0.814 1.360
H 0.779 -1.244 -0.149
H 2.373 -2.487 0.609
H -0.171 -2.641 1.465
H -0.817 -1.315 2.460
H -1.613 -1.745 0.925

Product (Å), at -11.3 kcal/mol:
C -2.243 1.178 -2.489
C -1.457 0.467 -1.442
N -0.857 1.098 -0.520
C -0.080 0.330 0.471
C 1.306 0.961 0.472
O 1.302 2.263 0.147
C 2.490 0.411 0.821
N 2.592 -0.913 1.221
N 3.762 -1.250 1.544
N -0.096 -1.095 0.292
C -1.193 -1.737 1.003
H -3.272 0.820 -2.492
H -1.828 0.962 -3.474
H -2.232 2.251 -2.319
H -1.393 -0.620 -1.493
H -0.531 0.615 1.435
H 0.417 2.444 -0.215
H 3.391 1.013 0.801
H 0.790 -1.474 0.600
H 3.709 -2.236 1.812
H -1.132 -2.812 0.857
H -1.187 -1.528 2.079
H -2.150 -1.399 0.605

Bond lengths, start to saddle to product (Å; atoms in order): N8–N10 1.47, 1.57, 2.85; N9–H19 1.02, 1.55, 3.13; N10–H19 2.44, 1.16, 1.01